[1,3] shift of a group, calculated reaction energy and barrier (electronic energies, gas phase; machine-learned potential)

reaction energy, barrier in kcal/mol
CC1=C(Cl)C1S → CC1(S)C=C1Cl: 3 ± 1, 43 ± 1
CS(=O)C1CNC1=O → C[S+]1[CH-]CNC(=O)O1: 18 ± 1, 48 ± 1
CC(=C=NCO)C(C)C → CC(C)C(C)(C#N)CO: -28 ± 1, 49 ± 2
C/C=C(\F)C1=C(O)OCC1 → C/C=C(\F)C1(C(=O)O)CC1: -7 ± 1, 52 ± 2